Easiest reactions found, calculated (gas phase, electronic energies; products apart; closed-shell steps only)

Start: CC(=O)O/C=C/Cl
- C#CCl.CC(=O)O: Ea = 65.3 ± 0.5 kcal/mol; energy change 32.8 ± 0.5 kcal/mol

* * *

Start: CC(=O)C/C=C\Cl
- CC(=O)[C@@H]1C[C@H]1Cl: Ea = 70.5 ± 0.5 kcal/mol; energy change 4.8 ± 0.5 kcal/mol

* * *

Start: CP(C)/C=C/Cl
- C=P(C)=CCCl: Ea = 67.0 ± 0.4 kcal/mol; energy change 33.7 ± 0.4 kcal/mol
- C#CP(C)C.Cl: Ea = 71.0 ± 0.4 kcal/mol; energy change 27.4 ± 0.4 kcal/mol

* * *

Start: FC/C=C\Cl
- C=CC(F)Cl: Ea = 69.3 ± 0.4 kcal/mol; energy change -1.9 ± 0.3 kcal/mol
- F[C@@H]1C[C@@H]1Cl: Ea = 73.7 ± 2.0 kcal/mol; energy change 10.8 ± 0.3 kcal/mol
- C=C=CCl.F: Ea = 75.0 ± 0.4 kcal/mol; energy change 24.6 ± 0.3 kcal/mol
- C=C(Cl)CF: Ea = 96.9 ± 0.4 kcal/mol; energy change -1.8 ± 0.3 kcal/mol

* * *

Start: CS(=O)/C=C/Cl
- C[S+](O)/[C-]=C/Cl: Ea = 50.4 ± 0.4 kcal/mol; energy change 35.1 ± 0.4 kcal/mol
- [CH2-][S+](O)/C=C/Cl: Ea = 51.1 ± 0.4 kcal/mol; energy change 29.7 ± 0.4 kcal/mol
- CC1C(Cl)S1=O: Ea = 59.9 ± 2.1 kcal/mol; energy change -1.6 ± 0.4 kcal/mol
- C#CS(C)=O.Cl: Ea = 80.3 ± 0.4 kcal/mol; energy change 36.4 ± 0.4 kcal/mol

* * *

Start: Cl/C=C/C1CO1
- O=CC/C=C/Cl: Ea = 50.1 ± 2.1 kcal/mol; energy change -21.0 ± 0.4 kcal/mol
- O=C/C=C\CCl: Ea = 53.0 ± 2.0 kcal/mol; energy change -22.1 ± 0.4 kcal/mol
- CC(=O)/C=C/Cl: Ea = 64.1 ± 2.1 kcal/mol; energy change -29.5 ± 0.4 kcal/mol

* * *

Start: OCC/C=C\Cl
- C=CCCl.C=O: Ea = 49.0 ± 0.4 kcal/mol; energy change 20.5 ± 0.4 kcal/mol
- C=C/C=C\Cl.O: Ea = 68.9 ± 0.4 kcal/mol; energy change 8.4 ± 0.4 kcal/mol
- ClCC1CCO1: Ea = 73.8 ± 0.4 kcal/mol; energy change 7.7 ± 0.4 kcal/mol
- ClC1CCCO1: Ea = 74.7 ± 0.4 kcal/mol; energy change -14.4 ± 0.4 kcal/mol
- C/C=C\Cl.C=O: Ea = 91.7 ± 0.4 kcal/mol; energy change 18.1 ± 0.4 kcal/mol

* * *

Start: O/C=C/Cl
- O=CCCl: Ea = 59.7 ± 0.3 kcal/mol; energy change -8.6 ± 0.3 kcal/mol
- [OH2+]/C=[C-]/Cl: Ea = 80.5 ± 0.3 kcal/mol; energy change 80.3 ± 0.3 kcal/mol
- C#CO.Cl: Ea = 84.9 ± 0.3 kcal/mol; energy change 37.6 ± 0.3 kcal/mol
- O=C=CCl.[H][H]: Ea = 93.2 ± 0.3 kcal/mol; energy change 32.8 ± 0.3 kcal/mol